Substituent effects on [R][SiH2]OC, computed (gas phase, no zero-point energy; closed-shell steps only; lowest routes found; machine-learned potential)

R = bromo: CO[SiH2]Br → C[SiH](O)Br

barrier, kcal/mol
CC[SiH2]OC → CC[SiH](C)O: 111.9 ± 2.1
CO[SiH2]O → C[SiH](O)O: 107.1 ± 2.1
CO[SiH2]C#N → C[SiH](O)C#N: 115.5 ± 2.2
CO[SiH2]Br → C[SiH](O)Br: 111.8 ± 2.1
CO[SiH3] → C[SiH2]O: 113.6 ± 2.1
CO[SiH2]Cl → C[SiH](O)Cl: 111.7 ± 2.1